Isomers by computed energy, eV (gas phase, electronic energies; best shapes found; machine-learned potential, ±0.009 eV)

isomer,energy
C=CC(=C)[O-],0.00
[O-]C1=CCC1,0.32
C=C=C(C)[O-],0.75
[CH-]=CC(C)=O,1.03
[CH-]=C(O)C=C,1.63
C=[C-]C(=C)O,1.64
C=C1[CH-]CO1,2.02